Lowest calculated barriers found (gas phase, electronic energies; reactants and products apart; closed-shell steps only)

reaction, barrier, reaction energy (eV)
NC#CCC(Br)C1(O)CC1 >> N/C=C1\CC(Br)C2(CC2)O1  2.61 ± 0.03  -0.93 ± 0.03
NC#CCC(Br)C1(O)CC1 >> N[C][C@@H]1C[C@@H](Br)[C@]2(O)C[C@H]12  2.80 ± 0.03  -0.02 ± 0.03
NC#CCC(Br)C1(O)CC1 >> CCC(=O)C(Br)CC#CN  3.13 ± 0.03  -0.78 ± 0.03
NC#CCC(Br)C1(O)CC1 >> N=C=CCC(Br)C1(O)CC1  3.30 ± 0.03  -0.48 ± 0.03
NC#CCC(Br)C1(O)CC1 >> NC1=CC[C@@H](Br)[C@]2(O)C[C@H]12  3.41 ± 0.03  -1.71 ± 0.03
NC#CCC(Br)C1(O)CC1 >> NC#CCC(Br)=C1CC1.O  3.47 ± 0.03  1.16 ± 0.03
NC#CCC(Br)C1(O)CC1 >> NC#CCCBr.O=C1CC1  4.58 ± 0.03  1.34 ± 0.03
C=C(C)C(=C=NCl)CC >> CC/C(C#N)=C(\C)CCl  0.67 ± 0.09  -2.09 ± 0.03
C=C(C)C(=C=NCl)CC >> CCC1=C(C)C/C1=N\Cl  1.36 ± 0.03  -0.39 ± 0.03
C1=COCNN1 >> C=N.N=CC=O  1.61 ± 0.02  0.14 ± 0.02
C1=COCNN1 >> C=NNCC=O  2.32 ± 0.02  0.04 ± 0.02
CCC(ONC)=C1CCC1 >> C=N.CCC(=O)C1CCC1  1.05 ± 0.03  -1.41 ± 0.03
C[C@@H](Cl)[C@@]1(O)CO1 >> CC(Cl)C(=O)CO  1.81 ± 0.02  -0.76 ± 0.02
C[C@@H](Cl)[C@@]1(O)CO1 >> C/C(Cl)=C(/O)CO  2.40 ± 0.02  -0.39 ± 0.02
C[C@@H](Cl)[C@@]1(O)CO1 >> OC1(CCCl)CO1  3.32 ± 0.02  0.06 ± 0.02
C[C@@H](Cl)[C@@]1(O)CO1 >> C/C(Cl)=C1/CO1.O  3.65 ± 0.02  1.29 ± 0.02
N/C=C/OCCl.O=C(F)OOP >> N=CC(OP)OCCl.O=C(O)F  0.43 ± 0.04  -3.07 ± 0.04
N/C=C/OCCl.O=C(F)OOP >> N=C[C@@H](OCCl)[C@@](O)(F)OOP  0.84 ± 0.04  -0.32 ± 0.04
C=C(C)C(N)(Br)SC(=S)CN >> C/C(CSC(=S)CN)=C(\N)Br  0.85 ± 0.03  -0.28 ± 0.03
C=C(C)C(N)(Br)SC(=S)CN >> CC1(C)C(=N)S[C-](CN)[S+]1Br  2.26 ± 0.03  -0.09 ± 0.03
C=C(C)C(N)(Br)SC(=S)CN >> C=C(C)[C@@]1(Br)NS[C@@H](CN)S1  3.21 ± 0.04  -0.01 ± 0.03
C[SiH2]/C(C)=N/C(N)=O >> C=C(/N=C(/N)O)[SiH2]C  1.41 ± 0.02  0.47 ± 0.02
C[SiH2]/C(C)=N/C(N)=O >> C[SiH2]/C(C)=N/C(=N)O  2.09 ± 0.02  0.62 ± 0.02
C[SiH2]/C(C)=N/C(N)=O >> C=C(N=C=O)[SiH2]C.N  2.18 ± 0.03  0.78 ± 0.02
C[SiH2]/C(C)=N/C(N)=O >> C/[SiH]=C(/C)NC(N)=O  2.53 ± 0.02  0.71 ± 0.02
C[SiH2]/C(C)=N/C(N)=O >> CC1(/N=C(/N)O)C[SiH2]1  2.55 ± 0.02  1.42 ± 0.02